Calculated reaction path (gas phase, electronic energies; ±0.4 kcal/mol)

O=NSC1=CC1 → O=NCC=C=S

Start (Å)
O -1.423 -0.821 3.005
N -0.804 -0.494 2.062
S -1.680 -0.735 0.425
C -0.385 -0.133 -0.498
C 0.166 0.182 -1.630
C 1.009 0.426 -0.410
H 0.108 0.243 -2.699
H 1.826 -0.250 -0.177
H 1.140 1.438 -0.041

Saddle point (Å), 20.0 kcal/mol above the start
O -0.617 0.362 2.392
N -0.256 -0.483 1.712
S -1.775 -1.437 0.220
C -0.776 -0.537 -0.679
C 0.030 0.178 -1.406
C 0.811 0.310 -0.166
H 0.091 0.545 -2.415
H 1.670 -0.326 0.001
H 0.778 1.245 0.379

Product (Å), -22.4 kcal/mol from the start
O 0.347 0.734 2.334
N 0.270 -0.097 1.466
S -2.437 -1.848 -0.476
C -1.222 -0.906 -0.709
C -0.201 -0.110 -0.931
C 0.715 0.406 0.138
H -0.011 0.185 -1.955
H 1.723 -0.001 0.006
H 0.772 1.495 0.164

Changing bonds at start, saddle and product (Å; atoms numbered as listed): N2–S3 1.87, 2.33, 3.76; C4–C6 1.51, 1.87, 2.49; N2–C6 3.20, 2.30, 1.49